Calculated reaction energies (electronic energies, gas phase; reactants and products apart; from a machine-learned potential, ±0.6 kcal/mol)

reaction, reaction energy (kcal/mol)
Br.O=[N+]([O-])C1CN1>>ON(OBr)C1CN1  25.6
Br.O=[N+]([O-])C1CN1>>O=NC1CN1.OBr  26.0
CC1C(=O)CCP1C>>C=PCC/C(O)=C/C  35.6
CC1C(=O)CCP1C>>CC1C(O)=CCP1C  10.3
CC1C(=O)CCP1C>>CC1=C(O)CCP1C  8.2
CC1C(=O)CCP1C>>CCP(C)CC=C=O  25.0